Computed reactant, transition state and product (electronic energies, gas phase; machine-learned potential, ±0.7 kcal/mol)

CC(=O)/C(=C1/BC1)N(C)C → BC=C=C(C(C)=O)N(C)C

Reactant (Å):
C 1.65 0.78 -1.89
C 1.13 -0.38 -1.10
O 1.51 -1.52 -1.27
C 0.06 -0.09 -0.07
C -1.10 0.50 -0.49
B -2.51 0.84 -0.44
C -1.72 0.99 -1.78
N 0.26 -0.49 1.20
C 1.40 -1.29 1.62
C -0.84 -0.36 2.12
H 0.82 1.36 -2.30
H 2.31 0.43 -2.67
H 2.20 1.44 -1.21
H -3.53 0.94 0.15
H -1.86 0.28 -2.60
H -1.46 1.99 -2.14
H 1.63 -1.05 2.66
H 2.27 -1.07 1.01
H 1.20 -2.36 1.54
H -0.50 -0.63 3.12
H -1.20 0.67 2.12
H -1.68 -1.00 1.83

Transition state (Å), 39 kcal/mol above it:
C 2.38 0.49 -1.14
C 1.06 -0.21 -1.33
O 0.82 -0.81 -2.36
C 0.00 -0.03 -0.29
C -1.27 0.03 -0.76
B -2.85 -0.06 -0.85
C -1.86 -0.17 -1.98
N 0.38 0.16 1.03
C 1.20 -0.90 1.61
C -0.68 0.58 1.93
H 2.31 1.44 -1.68
H 3.17 -0.10 -1.58
H 2.59 0.72 -0.10
H -3.74 -0.53 -0.22
H -1.64 -0.03 -3.03
H -3.19 0.87 -1.63
H 1.67 -0.54 2.52
H 1.97 -1.20 0.91
H 0.59 -1.78 1.85
H -0.24 0.83 2.89
H -1.18 1.45 1.52
H -1.43 -0.21 2.07

Product (Å), at 0 kcal/mol:
C 2.61 -0.35 -1.14
C 1.16 -0.73 -1.30
O 0.78 -1.53 -2.13
C 0.18 -0.01 -0.41
C -1.04 0.18 -0.86
B -3.34 -0.68 -1.08
C -2.25 0.38 -1.34
N 0.65 0.51 0.82
C 0.90 -0.56 1.79
C -0.20 1.53 1.40
H 2.73 0.70 -1.40
H 3.20 -0.98 -1.80
H 2.94 -0.46 -0.11
H -3.07 -1.64 -0.44
H -2.44 1.28 -1.91
H -4.44 -0.53 -1.51
H 1.41 -0.14 2.66
H 1.53 -1.33 1.35
H -0.03 -1.03 2.12
H 0.28 1.92 2.29
H -0.33 2.34 0.69
H -1.19 1.14 1.68

Changing bonds at start, saddle and product (Å; atoms numbered as listed): C5–B6 1.45, 1.59, 2.46; C7–H16 1.09, 1.73, 2.38; B6–H16 2.30, 1.26, 1.19